Loss of ammonia, calculated barrier (gas phase, no zero-point energy; closed-shell steps only; from a machine-learned potential, ±3 kJ/mol)

barrier in kJ/mol
C=C=C(Cl)C(C)(C)N → C=C=C(Cl)C(=C)C.N: 310
C=C(CN(C)N)C(C)O → C=NCC(=C)C(C)O.N: 323
CNC(N)(C=N)C=O → C/N=C(/C=N)C=O.N: 224
CCC/C(N)=C(/C)CN → C=C(C)C(=N)CCC.N: 317
CCN(NC)C(C)N → C=CN(CC)NC.N: 328
CC/N=C(\Cl)C(N)CC=O → C/C=N/C(Cl)=C/CC=O.N: 310